Computed barriers and reaction energies (gas phase, electronic energies; reactants and products apart)

ClCC(Cl)=[NH:1].OC/[N:2]=N/C=[S:3] → OC[N:2](/N=C\[SH:3])/[N:1]=C(\Cl)CCl (addition): broken N1–H4; formed N1–N2, H4–S3; Ea = 30 ± 1 kcal/mol, energy change -5 ± 1 kcal/mol

ClCC(Cl)=[NH:1].OC/[N:2]=N/C=S → OC[NH+:2](/N=C\[S-])/[N:1]=C(/Cl)CCl (addition): broken N1–H3; formed N1–N2, H3–N2; Ea = 32 ± 2 kcal/mol, energy change 4 ± 1 kcal/mol

* * *

CC([C:2](C)=[CH2:1])=[C:3]=C(N)[OH:4] → CC1=[C:3](C(N)=[O:4])[C:2]1(C)[CH3:1] (rearrangement): broken O4–H5; formed C1–H5, C2–C3; Ea = 38 ± 1 kcal/mol, energy change -8 ± 1 kcal/mol

C=C(C)C(C)=C=[C:1]([NH2:2])[OH:3] → C=C(C)C(C)=C=[C:1]=[O:3].[NH3:2] (loss of ammonia): broken C1–N2, O3–H4; formed N2–H4; Ea = 40 ± 1 kcal/mol, energy change 9 ± 1 kcal/mol

CC([C:2](C)=[CH2:1])=[C:3]=C(O)[NH2:4] → CC1=[C:3](C(O)=[NH:4])[C:2]1(C)[CH3:1] (rearrangement): broken N4–H5; formed C1–H5, C2–C3; Ea = 43 ± 1 kcal/mol, energy change 2 ± 1 kcal/mol

C=C(C)C(C)=[C:1]=C(O)[NH2:2] → C=C(C)/C(C)=[CH:1]\C(O)=[NH:2] ([1,3] hydrogen shift): broken N2–H3; formed C1–H3; Ea = 67 ± 1 kcal/mol, energy change -25 ± 1 kcal/mol

C=C(C)C(C)=C=[C:1]([NH2:2])[OH:3] → C=C(C)C(C)=C=[C:1]=[NH:2].[OH2:3] (loss of water): broken C1–O3, N2–H4; formed O3–H4; Ea = 67 ± 1 kcal/mol, energy change 18 ± 1 kcal/mol

C=[C:1]([CH3:2])[C:3](C)=C=[C:4](N)O → C=[C:1]=[CH2:2].C[C:3]#C[CH:4](N)O (fragmentation): broken C1–C3, C2–H5; formed C4–H5; Ea = 80 ± 1 kcal/mol, energy change 44 ± 1 kcal/mol